Loss of water, calculated (electronic energies, gas phase; products apart, ions in contact; closed-shell steps only; ±2 kJ/mol)

(barrier, reaction energy; kJ/mol)
CSC(C)(C)C(O)S>>CSC(C)(C)C=S.O  170  45
C=CCC(=[NH2+])CCC(=O)O>>C=CCC1=[NH+]C(=O)CC1.O  194  58
COC(C)(O)P>>COC(C)=P.O  214  32
CO[C@H](C)[C@H](C)NO>>COC(C)C(C)=N.O  250  -121
C[C@]1(O)CBO[C@@H]1Cl>>CC1=CBOC1Cl.O  250  42
CC(C)=C(Cl)C(C)O>>C=C(C)/C(Cl)=C/C.O  275  45